Lowest calculated barriers found (gas phase, electronic energies; reactants and products apart; from a machine-learned potential)

Reactions of CB(N)C(N)O

| product | barrier (kcal/mol) | reaction energy (kcal/mol) |
|---|---|---|
| CB(N)C=O.N | 41.3 ± 0.4 | +11.5 ± 0.4 |
| C[B-](=N)C=[NH2+].O | 43.7 ± 0.4 | +45.6 ± 0.5 |
| C.NB1OC1N | 64.0 ± 0.4 | +9.2 ± 0.4 |

Reactions of CSC#C[C@@](F)(SC)[C@H](C)O

| product | barrier (kcal/mol) | reaction energy (kcal/mol) |
|---|---|---|
| CC=O.CSC=C=C(F)SC | 47.1 ± 0.8 | +15.6 ± 0.8 |
| CSC#C/C(SC)=C(\C)O.F | 50.2 ± 0.8 | -2.8 ± 0.8 |
| C=CO.CSC=C=C(F)SC | 61.1 ± 0.8 | +24.9 ± 0.8 |
| CS[C@](F)(C(C)=C=S)[C@H](C)O | 64.5 ± 2.1 | -17.2 ± 0.8 |
| C=CC(F)(C#CSC)SC.O | 73.8 ± 0.8 | +16.7 ± 0.8 |
| CSC1CC(O)C2(F)[C-]1[S+]2C | 77.1 ± 0.8 | +25.0 ± 0.8 |
| CSC1OC(C)C2(F)[C-]1[S+]2C | 77.8 ± 0.8 | +27.1 ± 0.8 |
| CS/C=C1/O[C@@H](C)[C@]1(F)SC | 83.5 ± 0.8 | -8.1 ± 0.8 |

Reactions of C=COC1C=C1.CSC1=NC1C

| product | barrier (kcal/mol) | reaction energy (kcal/mol) |
|---|---|---|
| CSC1(CCOC2C=C2)N=C1C | 30.9 ± 0.9 | -22.0 ± 0.8 |
| CS[C@@]1([C@@H](C)OC2C=C2)N=C1C | 39.6 ± 0.8 | -25.7 ± 0.8 |

Reactions of CC1(CN)N=CC=N1

| product | barrier (kcal/mol) | reaction energy (kcal/mol) |
|---|---|---|
| Cc1nccn1CN | 33.8 ± 0.6 | -13.6 ± 0.6 |
| C=N.CC1=NCC=N1 | 38.9 ± 0.6 | +22.0 ± 0.6 |
| Cn1ccnc1CN | 48.1 ± 0.6 | -9.9 ± 0.6 |

Reactions of B/C(O)=C/PC.ClC1C=N1

| product | barrier (kcal/mol) | reaction energy (kcal/mol) |
|---|---|---|
| CP[C@@H](C(=[OH+])[BH2-]Cl)[C@H]1C=N1 | 11.5 ± 0.7 | -38.6 ± 0.7 |
| CP[C@@H](C1=[O+][BH2-]1)[C@@H]1N[C@H]1Cl | 16.1 ± 0.7 | -29.8 ± 0.7 |
| C/P=C/[C@@H](O)B[C@H]1N[C@H]1Cl | 19.5 ± 0.7 | -29.4 ± 0.7 |
| CP/C=C(\O)[BH2-]C=[N+]=CCl | 23.5 ± 0.7 | -21.8 ± 0.7 |

Reactions of O=C(O)N1C=NN1

| product | barrier (kcal/mol) | reaction energy (kcal/mol) |
|---|---|---|
| N=N/C=N/C(=O)O | 24.1 ± 0.5 | -17.6 ± 0.5 |
| C1=NNN1.O=C=O | 46.9 ± 0.5 | -4.1 ± 0.5 |
| O=C(O)N1C=[NH+][N-]1 | 47.5 ± 0.5 | +16.4 ± 0.6 |
| OC1(O)C2N=NN21 | 52.6 ± 0.5 | +42.5 ± 0.5 |